Isomers, calculated energies in kcal/mol (gas phase, electronic energies; best shapes found; machine-learned potential)

C=C[C@@H]1C/C(=C\S)[Si@@H](C)O1  0
C[SiH2]C1(C=S)CCC(=O)C1  15 ± 1
C=CC1(O)CC([SiH2]C)=CS1  24 ± 1
C=CC(=O)CC(C=S)[SiH2]C  30 ± 1
C=CC(=O)C/C(=C\S)[SiH2]C  31 ± 1
C=C[C@@H]1C[C@](C=S)([SiH2]C)O1  57 ± 1

---

C=C(F)C=S  0
CC(F)=C=S  10 ± 1
CC#CSF  26 ± 1
CC1=C(F)S1  36 ± 1
FC1=C(S)C1  41 ± 1

---

CCCC[C@@H]1OC=NO[C@H]1C  0
CCCC/C=C(\C)O/N=C\O  7 ± 1
CCCC[C@@H]1O[C]NO[C@H]1C  32 ± 1
C/C=C(\CCCC)OCN=O  33 ± 1
C=CC(CCCC)OCN=O  38 ± 1

---

C[C@H]1C=CS[C@H]1N(C)C  0
CC(/C=C/C=S)N(C)C  16 ± 1
CC(/C=C\C=S)N(C)C  19 ± 1
C[C@@H]([C@H]1C=CS1)N(C)C  22 ± 1

---

BrCC1C=[O+]C1  0
C=[O+]/C=C/CBr  10 ± 1
C1O[C@@H]1[C@@H]1C[Br+]1  21 ± 1
BrCCC1C=[O+]1  22 ± 1

---

ClC1=CCSN=C=N1  0
C=CC1=NC/1=N/SCl  22 ± 2
C=CC1(Cl)N=C1N=S  41 ± 2
C=C[C@@]1(Cl)N2S3=N[C@]231  65 ± 2